Lowest calculated barriers found (gas phase, electronic energies; reactants and products apart; closed-shell steps only)

C/C=C(/C(C)Cl)N1C[SiH2]1

| product | barrier (kcal/mol) | reaction energy (kcal/mol) | kind |
|---|---|---|---|
| C=C/C(=N/C[SiH3])C(C)Cl | 39.4 ± 0.6 | 0.3 ± 0.6 |  |
| C=[SiH]/N=C(\CC)C(C)Cl | 41.4 ± 2.1 | -7.9 ± 0.6 |  |
| C=C/C(=C/C)N1C[SiH2]1.Cl | 47.3 ± 0.6 | 18.7 ± 0.6 | loss of hydrogen chloride |
| C[C@@H](Cl)C1=NC[SiH2][C@@H]1C | 47.5 ± 0.8 | -25.4 ± 0.6 | [1,3] shift of a group |
| C=C/C(=N\C[SiH3])C(C)Cl | 49.0 ± 0.6 | -1.8 ± 0.6 |  |
| C=C/C(=C\C)N1C[SiH2]1.Cl | 51.7 ± 0.6 | 18.9 ± 0.6 | loss of hydrogen chloride |

---

C=C(C)C1CCCCP1Cl

| product | barrier (kcal/mol) | reaction energy (kcal/mol) | kind |
|---|---|---|---|
| CC(C)=CCCC/C=P/Cl | 52.1 ± 0.7 | 23.4 ± 0.7 |  |
| C/C1=C/CCCCP(Cl)C1 | 60.9 ± 2.1 | 2.8 ± 0.7 | [1,3] shift of a group |
| C=C(C)C1=PCCCC1.Cl | 61.0 ± 0.7 | 37.2 ± 0.7 | loss of hydrogen chloride |
| C=C(C)C1CCCC=P1.Cl | 62.5 ± 0.7 | 39.7 ± 0.7 | loss of hydrogen chloride |
| CC1(C)[C@@H]2CCCP(Cl)[C@H]21 | 79.3 ± 0.7 | 20.8 ± 0.7 |  |
| C[C@@H]1C[C@H]2CC[C@@H]1P(Cl)C2 | 115.1 ± 0.8 | -11.0 ± 0.7 |  |

---

N#CCCC(=O)F

| product | barrier (kcal/mol) | reaction energy (kcal/mol) | kind |
|---|---|---|---|
| F.N#CCC=C=O | 65.7 ± 0.5 | 33.6 ± 0.5 | loss of hydrogen fluoride |
| N#CC/C=C(/O)F | 79.4 ± 0.5 | 24.1 ± 0.5 | [1,3] hydrogen shift |
| N=C=CCC(=O)F | 90.9 ± 0.5 | 26.6 ± 0.5 |  |
| O=C1CCC(F)=N1 | 93.2 ± 0.5 | 4.5 ± 0.5 |  |
| N#CCCF.[C-]#[O+] | 96.8 ± 0.5 | 20.4 ± 0.5 | loss of carbon monoxide |
| N=C1CC1C(=O)F | 97.0 ± 2.1 | 38.3 ± 0.5 |  |
| C=C=NC1(F)CO1 | 106.4 ± 0.5 | 65.9 ± 0.5 |  |

---

C=C=NC(C)OCN

| product | barrier (kcal/mol) | reaction energy (kcal/mol) | kind |
|---|---|---|---|
| C=COCN.CC#N | 36.3 ± 0.6 | -7.3 ± 0.6 |  |
| C=C/N=C/C.NC=O | 38.2 ± 0.6 | -15.9 ± 0.6 |  |
| C=C1NCOC(C)N1 | 49.7 ± 0.6 | -19.5 ± 0.6 |  |
| C#C/N=C\C.NCO | 61.5 ± 0.6 | 27.7 ± 0.6 |  |

---

COPS[C@@H](C)O[C@@H](C)O

| product | barrier (kcal/mol) | reaction energy (kcal/mol) | kind |
|---|---|---|---|
| CC=O.COPSC(C)O | 48.6 ± 0.7 | 17.0 ± 0.7 | loss of acetaldehyde |
| C.COPSC(C)OC=O | 86.4 ± 0.7 | 5.0 ± 0.7 | loss of methane |

---

C/N=C1/ONS1

| product | barrier (kcal/mol) | reaction energy (kcal/mol) | kind |
|---|---|---|---|
| CN=C=O.N=S | 24.0 ± 0.5 | -23.4 ± 2.0 | retro-[2+2] cycloaddition |
| CN=C=S.N=O | 37.5 ± 2.1 | 3.4 ± 0.4 | retro-[2+2] cycloaddition |

---

C[C@@H]1N[C@H](O)[C@H](C)C(=O)S1

| product | barrier (kcal/mol) | reaction energy (kcal/mol) | kind |
|---|---|---|---|
| C[C@H](N)SC(=O)[C@@H](C)C=O | 39.0 ± 0.7 | 5.5 ± 0.7 |  |
| C/C=N/[C@H](O)[C@H](C)C(=O)S | 39.2 ± 0.7 | 7.6 ± 0.7 |  |
| C[C@@H]1N=C[C@H](C)C(=O)S1.O | 52.0 ± 0.7 | 8.1 ± 0.7 | loss of water |

---

N#Cc1ccc(C(O)Cl)cc1

| product | barrier (kcal/mol) | reaction energy (kcal/mol) | kind |
|---|---|---|---|
| Cl.N#Cc1ccc(C=O)cc1 | 30.1 ± 0.8 | 7.5 ± 0.8 | loss of hydrogen chloride |

---

NC(=O)CC(=O)F.S

| product | barrier (kcal/mol) | reaction energy (kcal/mol) | kind |
|---|---|---|---|
| N.O=C(F)CC(=O)S | 44.3 ± 0.6 | 10.9 ± 0.6 |  |

---

C/N=C\SN.CNCSNO

| product | barrier (kcal/mol) | reaction energy (kcal/mol) | kind |
|---|---|---|---|
| CNCSN(O)C(NC)SN | 33.8 ± 0.9 | -18.5 ± 0.8 | addition |

---

C[C@@H](Cl)O[C@@]1(S)C[C@@H]1C

| product | barrier (kcal/mol) | reaction energy (kcal/mol) | kind |
|---|---|---|---|
| C=CO[C@@]1(S)C[C@@H]1C.Cl | 41.6 ± 0.7 | 22.8 ± 0.6 | loss of hydrogen chloride |
| CC(O)Cl.CC1CC1=S | 47.1 ± 0.6 | 23.7 ± 0.6 |  |
| CC(Cl)OC(=S)C(C)C | 53.8 ± 0.7 | -21.8 ± 0.6 |  |
| C/C=C(\CS)OC(C)Cl | 67.9 ± 2.1 | -7.3 ± 0.6 |  |
| C=CCl.C[C@H]1C[C@@]1(O)S | 77.9 ± 0.6 | 22.6 ± 0.6 |  |
| C[C@@H](Cl)OC1=C[C@@H]1C.S | 84.9 ± 0.6 | 47.3 ± 0.6 | loss of hydrogen sulfide |

---

CCO.CSCC(=O)F

| product | barrier (kcal/mol) | reaction energy (kcal/mol) | kind |
|---|---|---|---|
| CCOC(O)(F)CSC | 35.1 ± 0.7 | -8.0 ± 0.6 | addition |
| CSCC(=O)CCO.F | 68.0 ± 0.6 | 1.2 ± 0.6 |  |
| CSCC(O)(F)CCO | 82.8 ± 0.7 | -9.1 ± 0.6 | addition |